ClC/C=C\c1ccco1 with 5 partners: lowest computed barriers found (gas phase, electronic energies; relative to separate molecules; closed-shell steps only; ±0.8 kcal/mol)

- methylborane → CBC(CCl)Cc1ccco1 (barrier -3.9 kcal/mol, reaction energy -34.3 kcal/mol)
- formic acid → O=COC1(/C=C\CCl)CC=CO1 (barrier 37.3 kcal/mol, reaction energy 5.0 kcal/mol)
- acetic acid → CC(=O)OC(CCl)Cc1ccco1 (barrier 38.9 kcal/mol, reaction energy -14.3 kcal/mol)
- hydrazine → NNC(CCl)Cc1ccco1 (barrier 45.7 kcal/mol, reaction energy -20.9 kcal/mol)
- hydroxylamine → ONC(CCl)Cc1ccco1 (barrier 48.3 kcal/mol, reaction energy -20.9 kcal/mol)